Loss of acetic acid, calculated barrier (gas phase, no zero-point energy; closed-shell steps only; ±0.5 kcal/mol)

(barrier; kcal/mol)
- CC(=O)OC1(C)CN1 → CC(=O)O.CC1=NC1: 33.0
- C=C(P)OC(C)=O → C=C=P.CC(=O)O: 42.5
- CC(=O)OC1(C)CN1 → C=C1CN1.CC(=O)O: 51.8
- C=C(P)OC(C)=O → C#CP.CC(=O)O: 56.0